Lowest calculated barriers found (gas phase, no zero-point energy; reactants and products apart)

C#[N+][O-].C=C(C)CS
→ CC1(CS)CC=NO1: barrier 11.6 ± 0.6 kcal/mol   ΔE = -49.0 ± 0.6 kcal/mol  ([3+2] cycloaddition)
→ C=C(C)CS/C=N\O: barrier 16.7 ± 0.6 kcal/mol   ΔE = -33.1 ± 0.6 kcal/mol  (addition)
→ C=NO/C=C(\C)CS: barrier 43.5 ± 0.6 kcal/mol   ΔE = -24.6 ± 0.6 kcal/mol  (addition)
→ C=NO/C=C(/C)CS: barrier 44.9 ± 2.1 kcal/mol   ΔE = -24.6 ± 0.6 kcal/mol  (addition)
→ CC(C)(C#[N+][O-])CS: barrier 44.9 ± 0.6 kcal/mol   ΔE = -27.4 ± 0.6 kcal/mol  (addition)
→ C#N.C=C(C)C[SH]=O: barrier 50.6 ± 0.6 kcal/mol   ΔE = -27.6 ± 0.6 kcal/mol  (substitution at oxygen)
→ C=C(C)C(S)/C=N\O: barrier 57.0 ± 2.1 kcal/mol   ΔE = -32.0 ± 0.6 kcal/mol  (addition)